Calculated barriers (gas phase, electronic energies; relative to separate molecules; from a machine-learned potential)

Start: C=NCC1=CSCS1

| product | barrier (kcal/mol) | kind |
|---|---|---|
| C#N.C=C1CSCS1 | 45.4 ± 0.6 | loss of hydrogen cyanide |
| C1S[C@@H]2CN3C[C@]23S1 | 54.5 ± 0.6 |  |
| C1SC2=C(CNC2)S1 | 61.6 ± 0.6 |  |
| [CH2-]/[NH+]=C/C1=CSCS1 | 67.5 ± 0.6 | [1,2] hydrogen shift |
| C1S[C@@H]2CN3C[C@@]23S1 | 68.7 ± 2.2 |  |

Start: C=C(CF)[C-]1C2O[S+]12.[BH2-]1C2NCC[S+]12

| product | barrier (kcal/mol) | kind |
|---|---|---|
| C/C(CF)=C1/SOC1C1C[S+]2[BH2-]C2N1 | 53.5 ± 1.0 |  |